Loss of acetone, calculated reaction energy (electronic energies, gas phase; products apart; closed-shell steps only; ±0.5 kcal/mol)

reaction energy in kcal/mol
C=C(C)OC(N)F | CC(C)=O.N=CF | +3.5
CC1(C)OCCO1 | C1CO1.CC(C)=O | +32.0
CC(C)OCC(O)=S | C=C(O)S.CC(C)=O | +13.6
C/C(N)=N/C(C)(C)O | CC(=N)N.CC(C)=O | +10.1